Calculated reactions, lowest barriers found (gas phase, electronic energies; products apart; ±0.5 kcal/mol)

# S=CB1OC1OCl
1. O=BC=O.S=CCl; ΔE = -52.2 kcal/mol   barrier 13.7 kcal/mol
2. O=CO[B-]1=C[S+]1Cl; ΔE = -63.4 kcal/mol   barrier 13.7 kcal/mol